Computed reactions, easiest found (gas phase, electronic energies; relative to separate molecules; ±3 kJ/mol)

# C=C(N)C(=C)F.CC(Cl)=C=S

| product | reaction energy (kJ/mol) | barrier (kJ/mol) |
|---|---|---|
| C=C(F)C(=N)C/C(S)=C(/C)Cl | -145 | 21 |
| C=C(F)C(=N)C/C(S)=C(\C)Cl | -132 | 35 |
| C/C(Cl)=C1\CC(F)=C(N)CS1 | -192 | 49 |
| CC1(Cl)CC(N)=C(F)CC1=S | -219 | 124 |